[1,3] hydrogen shift, calculated (gas phase, no zero-point energy; closed-shell steps only; from a machine-learned potential)

(barrier, reaction energy; kcal/mol)
C=CNC(C(=O)O)S(C)=O → C=CN/C(=C(\[O-])O)[S+](C)O: 40.7 ± 0.7, +17.6 ± 0.7
C/C=C(\Br)[BH2-]N(C)/C=[N+](\C)P → C/C=C(\Br)BN(C)CN(C)P: 31.2 ± 0.8, -15.8 ± 0.8
O=C[C@H]1CCCC[C@@H]1S → O/C=C1\CCCCC1S: 71.1 ± 0.6, +7.0 ± 0.6
N#CC(N)C(=O)O → N#CC(N)=C(O)O: 68.3 ± 0.5, +11.6 ± 0.5
N#CCNC(CF)C(=O)O → N#CCNC(CF)=C(O)O: 72.5 ± 0.7, +19.1 ± 0.7
CS(=O)C(NC=O)C(=O)O → C[S+](O)/C(NC=O)=C(\[O-])O: 44.8 ± 0.7, +13.6 ± 0.7
C[C@]1(O)[C@H]2C[C@H](O2)[C@@H]1N=S → C[C@@]1(O)/C(=N/S)[C@@H]2C[C@H]1O2: 51.5 ± 2.1, -17.1 ± 2.1
NC(CCO)C(=O)O → NC(CCO)=C(O)O: 82.3 ± 0.6, +24.0 ± 0.6
O=C1CC=CC(Br)O1 → OC1=CC=CC(Br)O1: 67.3 ± 0.6, +11.3 ± 0.6
CC[C@H](C)SS[C@H](N)S → CC[C@H](C)SS[C@H]([NH3+])[S-]: 33.0 ± 0.6, +15.6 ± 0.6
NC([SiH3])C(=O)O → NC([SiH3])=C(O)O: 68.3 ± 0.4, +17.5 ± 0.4
CC1SCCC1=O → CC1SCC=C1O: 72.8 ± 0.5, +10.4 ± 0.5
O=CNC(B(O)O)C(=O)O → O=CNC(B(O)O)=C(O)O: 79.1 ± 0.7, +21.8 ± 0.7
NCNC(C(=O)O)C(=O)O → NCNC(C(=O)O)=C(O)O: 67.3 ± 0.7, +8.8 ± 0.7
C=C(N)N(N)[C@H]1C[C@H]1O → C=C([NH-])[NH+](N)C1CC1O: 48.6 ± 0.7, +30.6 ± 0.6
C=C(O)P(C(C)C)N(C)C → CC(=O)P(C(C)C)N(C)C: 56.8 ± 0.7, -10.4 ± 0.7
CC1=NC(Cl)C1=S → C=C1NC(Cl)C1=S: 78.8 ± 0.5, +4.5 ± 0.5
NC(=O)NC(CF)C(=O)O → NC(=O)NC(CF)=C(O)O: 71.8 ± 0.7, +18.3 ± 0.7
CN1CC(=S)C2OCN21 → CN1C=C(S)C2OCN21: 63.1 ± 0.7, -4.8 ± 0.6
N#CCC(NF)C(=O)O → N#CCC(NF)=C(O)O: 72.9 ± 0.6, +15.5 ± 0.6
CC(=O)CP1C[SiH2]S1 → C=C(O)CP1C[SiH2]S1: 70.3 ± 0.6, +14.0 ± 0.6
C[Si](C)(C)NC(C(=O)O)C(F)F → C[Si](C)(C)[NH2+]C(C(=O)O)[C-](F)F: 70.9 ± 0.8, +68.4 ± 0.8
CC/C(=C\C(=O)Br)NS → CCC(/C=C(\[O-])Br)[NH+]=S: 66.7 ± 2.1, +37.1 ± 2.1
OC1(Cl)N(P)NCC1(F)F → OC1(Cl)N([PH-])[NH2+]CC1(F)F: 47.5 ± 0.7, +38.6 ± 0.7
O=CNC(B(O)O)C(=O)O → O=C(O)C(/N=C/O)B(O)O: 51.2 ± 0.7, +14.6 ± 0.7